Calculated reaction path (electronic energies, gas phase; machine-learned potential, ±2 kJ/mol)

N[C@H]1S[C@]2(O)CC=C12 → [NH3+]C([S-])C1=CCC1=O

15
reactant, positions in Å
N 1.421 1.777 -0.252
C 1.211 0.390 -0.630
S 1.442 -0.723 0.852
C -0.426 -0.403 0.872
O -0.877 0.401 1.890
C -1.424 -1.465 0.362
C -1.072 -0.941 -1.036
C -0.228 -0.003 -0.560
H 1.159 2.384 -1.019
H 2.399 1.940 -0.051
H 1.773 0.037 -1.496
H -0.303 1.176 1.915
H -1.090 -2.493 0.508
H -2.439 -1.339 0.736
H -1.188 -1.397 -2.009

15
transition state, 45 kJ/mol above the reactant
N 1.253 1.666 0.019
C 1.306 0.327 -0.603
S 1.954 -0.861 0.613
C -0.621 -0.323 0.759
O -0.678 0.528 1.726
C -1.622 -1.373 0.327
C -1.010 -1.073 -1.058
C -0.055 -0.236 -0.556
H 1.007 2.374 -0.666
H 2.176 1.882 0.378
H 1.824 0.291 -1.559
H 0.032 1.187 1.500
H -1.368 -2.364 0.704
H -2.671 -1.146 0.514
H -1.169 -1.538 -2.016

15
product, -48 kJ/mol relative to the reactant
N 1.324 1.524 0.228
C 1.329 0.179 -0.551
S 2.621 -0.796 0.160
C -0.942 -0.198 0.817
O -0.942 0.544 1.771
C -1.915 -1.237 0.223
C -0.875 -1.269 -0.895
C -0.021 -0.391 -0.325
H 0.869 2.300 -0.252
H 2.310 1.709 0.409
H 1.495 0.460 -1.593
H 0.849 1.359 1.126
H -2.004 -2.150 0.810
H -2.904 -0.856 -0.029
H -0.836 -1.834 -1.814

Bond lengths, start to saddle to product (Å; atoms in order): S3–C4 1.90, 2.63, 3.67; O5–H12 0.96, 0.99, 2.07; N1–H12 2.83, 1.98, 1.03